Loss of ketene: 12 computed examples (electronic energies, gas phase; products apart; closed-shell steps only; machine-learned potential)

barrier, reaction energy in kJ/mol
C#CO[C@@]1(P)C[C@](C)(O)C1 | C=C=O.CC1(O)CC(=P)C1 | 109 ± 3 | -75 ± 3
C#CO/C(N)=C/[SiH2]C | C=C=O.C[SiH2]C=C=N | 123 ± 2 | -61 ± 2
C#CO[C@@]1(P)C[C@](C)(O)C1 | C=C=O.CC1(O)C=C(P)C1 | 133 ± 3 | -59 ± 3
C=C(O)S/C(=C\C)C(O)([SiH3])Cl | C=C=O.CCC(=S)C(O)([SiH3])Cl | 154 ± 3 | 42 ± 3
C=C(O)SCC | C=C=O.CCS | 195 ± 2 | 61 ± 2
C=C(O)S/C(=C\C)C(O)([SiH3])Cl | C=C=O.C[C@H]1S[C@@H]1[C@](O)([SiH3])Cl | 203 ± 9 | 32 ± 3
CC(=O)OC1CO1 | C=C=O.O=CCO | 242 ± 1 | 77 ± 1
CC(=O)OC1=C(C)OCO1 | C=C=O.CC1=C(O)OCO1 | 279 ± 2 | 144 ± 2
CC(=O)OC1CO1 | C=C=O.OC1CO1 | 312 ± 1 | 154 ± 1
CC(=O)CC1CO1 | C=C=O.CC1CO1 | 379 ± 1 | 113 ± 1
C=C(O)CCN(C)N | C=C=O.CCN(C)N | 390 ± 2 | 84 ± 2
CCCC(N)(Cl)C(C)=O | C=C=O.CCCC(N)Cl | 408 ± 3 | 121 ± 3